Loss of water, calculated (gas phase, electronic energies; products apart; closed-shell steps only)

(barrier, reaction energy; kcal/mol)
- C=C(OC#CN)C(N)O → C=C(C=N)OC#CN.O: 53.0 ± 0.7, 12.4 ± 0.6
- C=C(O)B(C)CCC → C#CB(C)CCC.O: 76.5 ± 0.6, 21.5 ± 0.6
- O[C@@H]1C=C[C@@H](Br)C1 → BrC1=CC=CC1.O: 65.7 ± 0.5, 10.3 ± 0.5
- CC(F)/C(O)=C\O → CC(F)=C=CO.O: 90.8 ± 0.5, 26.6 ± 0.5
- COCC(O)C#CCl → CO/C=C/C#CCl.O: 75.5 ± 0.6, 6.4 ± 0.6
- C=C(OC#N)C(N)(O)CO → C=C(OC#N)C(=N)CO.O: 63.0 ± 0.7, 14.6 ± 0.7
- C[C@@H](C(=O)C(O)O)[C@H](F)Cl → C[C@@H](C(=O)C=O)[C@H](F)Cl.O: 46.4 ± 0.7, 14.1 ± 0.7
- COCC(O)C#CCl → CO/C=C\C#CCl.O: 76.1 ± 0.6, 6.3 ± 0.6
- CC(P)S/C(O)=C\Br → C[C@@H]1P[C@H](Br)[C]S1.O: 65.5 ± 0.6, 28.4 ± 0.6
- CCSC(C)(C)CO → CC1(C)CCCS1.O: 102.2 ± 0.6, -6.1 ± 0.6
- CCC(F)(F)/C(C)=C\NO → CCC(F)(F)C(C)=C=N.O: 70.6 ± 0.7, -19.1 ± 0.7
- C=N[C@H]1C[C@@](O)(C=O)C1 → C=NC1C=C(C=O)C1.O: 75.1 ± 0.6, 21.2 ± 0.6
- C=C(O)C(Br)C(=O)O → C=C1OC(=O)C1Br.O: 60.4 ± 0.6, 28.1 ± 0.6
- C[C@@H]1CN[C@@H](C)N1O → CC1=NC(C)CN1.O: 55.7 ± 0.6, -36.5 ± 0.6
- C=C(Cl)N(O)CC → C=C(Cl)/N=C/C.O: 57.9 ± 2.1, -29.4 ± 0.5